Easiest reactions found, calculated (electronic energies, gas phase; relative to separate molecules; ±0.8 kcal/mol)

# B[C@H]1N[C@H]1Br.C=C(Br)C(=O)S
1. CC(Br)([BH-]1C2C(Br)[NH+]12)C(=O)S; activation energy 0.9 kcal/mol, ΔE = -42.5 kcal/mol
2. O/C(S)=C(/Br)C[BH2-]C1=[NH+]C1Br; activation energy 42.4 kcal/mol, ΔE = 10.4 kcal/mol  (addition)